Computed reactions, easiest found (gas phase, no zero-point energy; reactants and products apart; closed-shell steps only; from a machine-learned potential)

{
  "reactant": "C=CC(N)(Cl)CNN",
  "reactions_kcal_mol": [
    {
      "product": "C=CC(=N)CNN.Cl",
      "reaction_energy": 15,
      "barrier": 22,
      "error": 1,
      "type": "loss of hydrogen chloride"
    },
    {
      "product": "C=C=C(N)CNN.Cl",
      "reaction_energy": 30,
      "barrier": 39,
      "error": 1,
      "type": "loss of hydrogen chloride"
    },
    {
      "product": "C/C=C(/N)Cl.C=NN",
      "reaction_energy": 13,
      "barrier": 51,
      "error": 1
    },
    {
      "product": "C[C@H]1NNC[C@]1(N)Cl",
      "reaction_energy": -17,
      "barrier": 63,
      "error": 1
    },
    {
      "product": "C[C@H]1NNC[C@@]1(N)Cl",
      "reaction_energy": -17,
      "barrier": 67,
      "error": 1
    },
    {
      "product": "C=CC([NH3+])(Cl)[CH-]NN",
      "reaction_energy": 78,
      "barrier": 79,
      "error": 1,
      "type": "[1,3] hydrogen shift"
    }
  ]
}

---

{
  "reactant": "C[Si](C)(C)CC(=O)C[O-]",
  "reactions_kcal_mol": [
    {
      "product": "C[Si](C)(C)/C=C(/[O-])CO",
      "reaction_energy": -14,
      "barrier": 10,
      "error": 1,
      "type": "[1,4] hydrogen shift"
    }
  ]
}

---

{
  "reactant": "CN1PC1=C=S.O=CNC(=S)S",
  "reactions_kcal_mol": [
    {
      "product": "CN1P/C1=C(\\S)SC(=S)NC=O",
      "reaction_energy": -28,
      "barrier": 14,
      "error": 1,
      "type": "addition"
    },
    {
      "product": "CN1P/C1=C(\\S)O/C=N\\C(=S)S",
      "reaction_energy": -1,
      "barrier": 50,
      "error": 1,
      "type": "addition"
    }
  ]
}

---

{
  "reactant": "C1=CNSSC=1",
  "reactions_kcal_mol": [
    {
      "product": "S=CC1=CNS1",
      "reaction_energy": -11,
      "barrier": 37,
      "error": 2,
      "type": "[1,3] shift of a group"
    },
    {
      "product": "C#C/C=N\\SS",
      "reaction_energy": -1,
      "barrier": 59,
      "error": 1
    }
  ]
}

---

{
  "reactant": "C[C@H](O)[C@H]1C[C@@H](O)CC1=C=S",
  "reactions_kcal_mol": [
    {
      "product": "CC=O.OC1CC=C(C=S)C1",
      "reaction_energy": 11,
      "barrier": 54,
      "error": 1,
      "type": "loss of acetaldehyde"
    },
    {
      "product": "C=C(C=S)[C@H](CC=O)[C@H](C)O",
      "reaction_energy": 7,
      "barrier": 62,
      "error": 1
    },
    {
      "product": "C[C@@H]1OC(=S)[C@@H]2C[C@H](O)C[C@@H]21",
      "reaction_energy": -25,
      "barrier": 63,
      "error": 1
    },
    {
      "product": "O[C@H]1CC2=C(S)C[C@H](O)[C@H]2C1",
      "reaction_energy": -11,
      "barrier": 65,
      "error": 1
    },
    {
      "product": "CC=O.OC1CCC(=C=S)C1",
      "reaction_energy": 19,
      "barrier": 89,
      "error": 1,
      "type": "loss of acetaldehyde"
    },
    {
      "product": "CC(=C=S)[C@H](CC=O)[C@H](C)O",
      "reaction_energy": 10,
      "barrier": 90,
      "error": 1
    },
    {
      "product": "C[C@@H](C(=C=S)CC=O)[C@H](C)O",
      "reaction_energy": 11,
      "barrier": 93,
      "error": 1
    },
    {
      "product": "C.O=C[C@H]1C[C@@H](O)CC1=C=S",
      "reaction_energy": 16,
      "barrier": 94,
      "error": 1,
      "type": "loss of methane"
    }
  ]
}

---

{
  "reactant": "C=C(C)C(N)([SiH3])C(=C)N",
  "reactions_kcal_mol": [
    {
      "product": "C=C=N.CC(C)=C(N)[SiH3]",
      "reaction_energy": 24,
      "barrier": 61,
      "error": 1
    },
    {
      "product": "CC1(C)CC(=N)C1(N)[SiH3]",
      "reaction_energy": -3,
      "barrier": 63,
      "error": 1
    },
    {
      "product": "C=C(C)C(N)([SiH3])C(C)=N",
      "reaction_energy": -5,
      "barrier": 67,
      "error": 1,
      "type": "[1,3] hydrogen shift"
    },
    {
      "product": "C[C@H]1CCC(=N)[C@@]1(N)[SiH3]",
      "reaction_energy": -21,
      "barrier": 71,
      "error": 2
    },
    {
      "product": "[CH-]=C([NH3+])C(N)([SiH3])C(=C)C",
      "reaction_energy": 68,
      "barrier": 75,
      "error": 1,
      "type": "[1,3] hydrogen shift"
    }
  ]
}